Lowest calculated barriers found (gas phase, electronic energies; products apart; from a machine-learned potential)

reactant: O=C=CCOc1ccccc1
product: C=CC(=O)C1C=CC=CC1=O
barrier: 34.2 ± 0.5 kcal/mol
reaction energy: +5.7 ± 0.5 kcal/mol

reactant: O=C=CCOc1ccccc1
product: C=C=C=O.Oc1ccccc1
barrier: 66.5 ± 2.0 kcal/mol
reaction energy: +30.4 ± 0.4 kcal/mol

reactant: O=C=CCOc1ccccc1
product: O=C1C=CO[C@H]2C=CC=C[C@H]12
barrier: 71.5 ± 0.4 kcal/mol
reaction energy: +2.5 ± 0.5 kcal/mol

reactant: O=C=CCOc1ccccc1
product: O=C1[C@H]2C=C[C@@H]3C=C2OC[C@H]13
barrier: 83.7 ± 0.5 kcal/mol
reaction energy: +64.9 ± 0.5 kcal/mol

reactant: O=C=C(CO)CCC(=O)O
product: O=C1CCC(CO)C(=O)O1
barrier: 46.1 ± 0.4 kcal/mol
reaction energy: -22.6 ± 0.4 kcal/mol

reactant: O=C=C(CO)CCC(=O)O
product: C=O.O=C(O)CCC#CO
barrier: 53.0 ± 0.4 kcal/mol
reaction energy: +49.1 ± 0.4 kcal/mol

reactant: O=C=C(CO)CCC(=O)O
product: C=O.O=C=CCCC(=O)O
barrier: 61.7 ± 0.4 kcal/mol
reaction energy: +18.9 ± 0.4 kcal/mol

reactant: O=C=C(CO)CCC(=O)O
product: O=C(O)CCC1COC1=O
barrier: 65.2 ± 0.4 kcal/mol
reaction energy: -17.6 ± 0.4 kcal/mol

reactant: O=C=C(CO)CCC(=O)O
product: O=C1OC(O)CC/C1=C\O
barrier: 65.6 ± 0.4 kcal/mol
reaction energy: -10.5 ± 0.4 kcal/mol

reactant: O=C=C(CO)CCC(=O)O
product: CCC(=C=O)CO.O=C=O
barrier: 76.1 ± 0.4 kcal/mol
reaction energy: -5.0 ± 0.4 kcal/mol

reactant: O=C=C(CO)CCC(=O)O
product: OCC1=C(O)OC(O)=CC1
barrier: 98.0 ± 0.5 kcal/mol
reaction energy: +15.1 ± 0.4 kcal/mol

reactant: O=C=C(F)CBr
product: C=C(F)C(=O)Br
barrier: 29.4 ± 0.4 kcal/mol
reaction energy: -21.2 ± 0.4 kcal/mol

reactant: O=C=C(F)CBr
product: O=C/C(F)=C/Br
barrier: 57.8 ± 0.4 kcal/mol
reaction energy: -11.3 ± 0.4 kcal/mol

reactant: O=C=C(F)CBr
product: F.O=C=C=CBr
barrier: 73.8 ± 0.4 kcal/mol
reaction energy: +11.4 ± 0.4 kcal/mol

reactant: CP(C)CC(=C=O)S(C)=O
product: CP(C)C=C=C=O.CSO
barrier: 41.0 ± 0.7 kcal/mol
reaction energy: +31.8 ± 0.7 kcal/mol

reactant: CP(C)CC(=C=O)S(C)=O
product: C=C(C=O)S(C)=O.C=PC
barrier: 50.3 ± 0.8 kcal/mol
reaction energy: +30.5 ± 0.7 kcal/mol

reactant: CP(C)CC(=C=O)S(C)=O
product: [CH2-][S+](O)C(=C=O)CP(C)C
barrier: 51.1 ± 0.7 kcal/mol
reaction energy: +31.2 ± 0.7 kcal/mol

reactant: CP(C)CC(=C=O)S(C)=O
product: C=S=O.CP(C)CC#CO
barrier: 54.8 ± 0.7 kcal/mol
reaction energy: +46.2 ± 0.7 kcal/mol

reactant: CP(C)CC(=C=O)S(C)=O
product: CP(C)C1C([O-])=C1[S+](C)O
barrier: 63.6 ± 0.7 kcal/mol
reaction energy: +41.7 ± 0.7 kcal/mol

reactant: CP(C)CC(=C=O)S(C)=O
product: CP1CC(O)=C(S(C)=O)C1
barrier: 66.7 ± 0.7 kcal/mol
reaction energy: -20.6 ± 0.7 kcal/mol

reactant: CP(C)CC(=C=O)S(C)=O
product: CP1CC([O-])=C([S+](C)O)C1
barrier: 68.0 ± 0.7 kcal/mol
reaction energy: -5.4 ± 0.7 kcal/mol

reactant: CP(C)CC(=C=O)S(C)=O
product: CP(C)CO[S+](C)C#C[O-]
barrier: 74.3 ± 0.7 kcal/mol
reaction energy: +31.5 ± 0.7 kcal/mol